Easiest reactions found, calculated (gas phase, electronic energies; products apart; closed-shell steps only)

reactant: C=CC(N)(CC)CCl
product: C=CC([NH3+])([CH-]Cl)CC
barrier: 69.3 ± 0.6 kcal/mol
reaction energy: 63.2 ± 0.6 kcal/mol

reactant: C=CC(N)(CC)CCl
product: C=[C-]C([NH3+])(CC)CCl
barrier: 71.1 ± 0.6 kcal/mol
reaction energy: 68.9 ± 0.6 kcal/mol

reactant: C=CC(N)(CC)CCl
product: CC/C(=C\CN)CCl
barrier: 72.1 ± 2.1 kcal/mol
reaction energy: 1.9 ± 0.6 kcal/mol

reactant: C=CC(N)(CC)CCl
product: CC[C@]1(CCl)N[C@@H]1C
barrier: 78.6 ± 0.6 kcal/mol
reaction energy: 7.7 ± 0.6 kcal/mol

reactant: C=CC(N)(CC)CCl
product: C=CC(=N)CC.CCl
barrier: 87.0 ± 2.1 kcal/mol
reaction energy: 15.4 ± 0.6 kcal/mol

reactant: C=CC(N)(CC)CCl
product: C=C.CCC(=N)CCl
barrier: 93.2 ± 0.6 kcal/mol
reaction energy: 19.6 ± 0.6 kcal/mol

reactant: C=CC(N)(CC)CCl
product: C=CC(=N)CCl.CC
barrier: 101.0 ± 0.6 kcal/mol
reaction energy: 16.7 ± 0.6 kcal/mol


reactant: C#C[C@H]1CC[C@H]1N=S
product: C1=CCC/C=N/SC=1
barrier: 8.3 ± 2.1 kcal/mol
reaction energy: -24.0 ± 2.1 kcal/mol


reactant: CC(N)C#CC1C=C1
product: C=CC=C=C=C(C)N
barrier: 61.1 ± 0.6 kcal/mol
reaction energy: -36.1 ± 0.6 kcal/mol

reactant: CC(N)C#CC1C=C1
product: C=CC#CC1C=C1.N
barrier: 73.2 ± 0.6 kcal/mol
reaction energy: 14.1 ± 0.6 kcal/mol

reactant: CC(N)C#CC1C=C1
product: C#CC1C=C1.CC=N
barrier: 75.4 ± 0.6 kcal/mol
reaction energy: 20.7 ± 0.6 kcal/mol

reactant: CC(N)C#CC1C=C1
product: CC1N/C1=C/C1C=C1
barrier: 91.6 ± 0.6 kcal/mol
reaction energy: 7.1 ± 0.6 kcal/mol


reactant: CN(C)/C=N/CS
product: CN(C)/C=[NH+]/C[S-]
barrier: 31.4 ± 0.5 kcal/mol
reaction energy: 21.1 ± 0.5 kcal/mol

reactant: CN(C)/C=N/CS
product: C=NC(S)N(C)C
barrier: 40.3 ± 0.5 kcal/mol
reaction energy: 12.9 ± 0.5 kcal/mol

reactant: CN(C)/C=N/CS
product: C/N=C/N(C)CS
barrier: 77.5 ± 0.5 kcal/mol
reaction energy: -2.3 ± 0.5 kcal/mol

reactant: CN(C)/C=N/CS
product: CN(C)C/N=C\S
barrier: 83.0 ± 0.5 kcal/mol
reaction energy: 7.8 ± 0.5 kcal/mol

reactant: CN(C)/C=N/CS
product: CN(C)/C=N/C=S.[H][H]
barrier: 83.0 ± 0.5 kcal/mol
reaction energy: 24.0 ± 0.5 kcal/mol